Computed reactions, easiest found (gas phase, no zero-point energy; products apart; machine-learned potential)

# O=C([C@@H](S)Br)[C@H]1C=CCS1

| product | barrier (kJ/mol) | reaction energy (kJ/mol) | kind |
|---|---|---|---|
| Br.O=C(C=S)C1C=CCS1 | 176 ± 3 | 80 ± 3 | loss of hydrogen bromide |
| O=C1[C@H](Br)S[C@H]2CCS[C@@H]12 | 221 ± 3 | -79 ± 3 |  |
| O=C1[C@H](Br)S[C@H]2CS[C@@H]1C2 | 241 ± 9 | -71 ± 3 |  |
| O=CC(S)Br.c1ccsc1 | 243 ± 3 | 35 ± 3 |  |
| O/C(=C(\S)Br)C1C=CCS1 | 271 ± 3 | 31 ± 3 | [1,3] hydrogen shift |
| O/C(=C1\C=CCS1)C(S)Br | 288 ± 3 | 12 ± 3 |  |
| O=CC1C=CCS1.S=CBr | 450 ± 3 | 116 ± 3 |  |